Calculated relative energies of isomers, eV (gas phase, no zero-point energy; best shapes found; ±0.03 eV)

CC(CBr)CC(=N)N  0.00
C[C@@H]1CC(N)(N)[C@@H]1Br  0.70
C[C@@H]1C[C@@](N)([NH3+])[C-]1Br  3.38

CP/C(C)=N\C(C)(C)O  0.00
C/P=C(/C)NC(C)(C)O  0.08
C=C(NC(C)(C)O)PC  0.19

CC1(C)CC(=N)C1=C=CCl  0.00
C=C(N)C(C#CCl)=C(C)C  0.11
CC1(C)CC(N)=C1C#CCl  0.18
C=C(C)CC(N)=C=C=CCl  0.26
CC(C)(C)C(=C=N)C#CCl  0.46
C[C@@]12C[C@@H](N)[C@]1(C#CCl)C2  0.83

CN/C=C\C(N)=C\C=O  0.00
C/N=C/C=C(/N)CC=O  0.38
C/N=C/CC(=N)CC=O  0.49
C/N=C/[C@@H]1C(=N)C[C@H]1O  0.97
CNC=C=C(N)CC=O  1.32

CCC1=CSC(C=O)C1  0.00
CC[C@@]12CS[C@@H](C1)C2=O  0.40
C=C(CC)CSC=C=O  0.98
C=CSCC(=C=O)CC  1.05

C/N=C(\O)CO  0.00
CNC(O)C=O  0.21
CN1[C@H](O)[C@@H]1O  1.05